Calculated start, saddle point and product (gas phase, electronic energies; ±2 kJ/mol)

COCC(CN)CF → C=C(CN)COC.F (loss of hydrogen fluoride)

Start (Å)
C 1.15 1.55 0.62
C 0.29 0.31 0.58
C -1.20 0.62 0.70
N -1.58 0.88 2.08
F 0.93 2.28 1.78
C 0.59 -0.41 -0.73
O -0.03 -1.68 -0.70
C 0.22 -2.39 -1.89
H 0.92 2.21 -0.22
H 2.21 1.29 0.60
H 0.57 -0.35 1.40
H -1.76 -0.25 0.36
H -1.43 1.45 0.01
H -2.57 1.02 2.15
H -1.13 1.72 2.42
H 0.21 0.17 -1.58
H 1.67 -0.53 -0.86
H -0.28 -3.35 -1.81
H -0.16 -1.86 -2.76
H 1.30 -2.57 -2.03

Saddle point (Å), 274 kJ/mol above the start
C 0.99 1.66 0.49
C 0.13 0.63 0.12
C -1.37 0.86 0.24
N -1.78 0.92 1.64
F 1.34 0.96 2.24
C 0.60 -0.40 -0.86
O 0.12 -1.66 -0.47
C 0.46 -2.66 -1.40
H 0.62 2.59 0.90
H 2.03 1.65 0.21
H 0.59 0.35 1.32
H -1.87 0.01 -0.22
H -1.65 1.75 -0.33
H -2.70 1.32 1.74
H -1.14 1.48 2.19
H 0.23 -0.16 -1.87
H 1.70 -0.41 -0.90
H 0.05 -3.60 -1.04
H 0.04 -2.44 -2.39
H 1.55 -2.75 -1.50

Product (Å), -9 kJ/mol from the start
C 1.27 1.17 0.79
C 0.34 0.50 0.11
C -1.08 0.34 0.56
N -1.40 1.16 1.73
F -0.07 0.71 3.94
C 0.65 -0.15 -1.20
O 0.21 -1.50 -1.16
C 0.46 -2.15 -2.39
H 1.07 1.66 1.73
H 2.28 1.23 0.41
H -0.54 0.85 3.12
H -1.25 -0.71 0.81
H -1.73 0.56 -0.29
H -2.37 1.02 1.99
H -1.30 2.14 1.50
H 0.14 0.37 -2.01
H 1.73 -0.11 -1.40
H 0.12 -3.17 -2.29
H -0.09 -1.67 -3.20
H 1.52 -2.14 -2.63

Changing bonds at start, saddle and product (Å; atoms numbered as listed): C1–F5 1.39, 1.92, 3.46; C2–H11 1.09, 1.31, 3.16; F5–H11 2.68, 1.34, 0.96


NCCCc1cccs1 → C1=CSC2(C1)CCCN2

Start (Å)
C -0.61 0.09 -1.52
C 0.12 -1.26 -1.43
C -0.24 -2.09 -0.21
N 0.55 -1.72 0.96
C -0.35 1.00 -0.36
C 0.83 1.60 0.01
C 0.72 2.36 1.20
C -0.54 2.33 1.73
S -1.59 1.38 0.77
H -0.32 0.59 -2.44
H -1.69 -0.10 -1.59
H 1.20 -1.10 -1.43
H -0.13 -1.82 -2.33
H -1.32 -2.03 -0.04
H -0.01 -3.14 -0.42
H 0.32 -0.78 1.27
H 0.34 -2.34 1.74
H 1.74 1.49 -0.56
H 1.54 2.90 1.65
H -0.90 2.81 2.62

Saddle point (Å), 257 kJ/mol above the start
C -0.66 0.06 -1.43
C -0.00 -1.30 -1.65
C -0.29 -2.03 -0.34
N -0.11 -0.98 0.68
C -0.31 0.42 0.01
C 1.08 0.99 0.32
C 0.94 1.96 1.38
C -0.31 2.20 1.84
S -1.55 1.36 0.92
H -0.30 0.83 -2.11
H -1.74 -0.02 -1.54
H 1.07 -1.18 -1.78
H -0.40 -1.83 -2.51
H -1.32 -2.39 -0.32
H 0.38 -2.87 -0.14
H -0.69 -1.08 1.51
H 0.99 -0.53 0.84
H 1.69 1.26 -0.53
H 1.80 2.46 1.82
H -0.60 2.84 2.66

Product (Å), 19 kJ/mol from the start
C -0.10 -0.08 -1.57
C -0.45 -1.58 -1.60
C -0.48 -2.00 -0.13
N 0.40 -1.02 0.50
C 0.05 0.26 -0.08
C 1.06 1.34 0.29
C 0.61 1.97 1.57
C -0.70 1.84 1.81
S -1.57 0.91 0.61
H 0.86 0.10 -2.06
H -0.84 0.55 -2.04
H 0.31 -2.14 -2.14
H -1.41 -1.77 -2.09
H -1.50 -1.94 0.27
H -0.11 -3.01 0.04
H 0.34 -1.01 1.51
H 2.05 0.88 0.36
H 1.09 2.10 -0.50
H 1.28 2.53 2.22
H -1.23 2.25 2.65

Bond lengths, start to saddle to product (Å; atoms in order): N4–H17 1.01, 1.20, 2.52; N4–C5 3.16, 1.56, 1.44; C6–H17 4.33, 1.61, 1.09


CC([SiH3])/C=C(\Cl)CO → C/C=C\C([SiH3])(Cl)CO ([1,3] shift of a group)

Start (Å)
C 0.70 2.03 0.58
C 0.35 1.15 -0.63
Si 1.88 0.33 -1.37
C -0.70 0.11 -0.40
C -0.85 -0.78 0.59
Cl 0.27 -0.90 1.92
C -1.96 -1.77 0.68
O -1.51 -3.11 0.64
H -0.21 2.40 1.06
H 1.28 1.51 1.32
H 1.27 2.90 0.24
H -0.03 1.81 -1.42
H 2.44 -0.65 -0.43
H 2.89 1.36 -1.68
H 1.51 -0.36 -2.63
H -1.46 0.02 -1.18
H -2.53 -1.59 1.60
H -2.62 -1.64 -0.17
H -0.90 -3.24 1.37

Saddle point (Å), 205 kJ/mol above the start
C 0.75 2.21 1.10
C 0.01 1.70 -0.10
Si 1.04 -0.12 -1.18
C -0.66 0.48 -0.27
C -0.56 -0.77 0.37
Cl 0.03 -0.92 2.01
C -1.40 -1.94 -0.05
O -0.69 -3.16 -0.04
H 0.12 2.87 1.69
H 1.09 1.41 1.75
H 1.62 2.79 0.79
H -0.19 2.42 -0.88
H 2.07 -0.21 -0.14
H 1.45 0.81 -2.26
H 0.79 -1.38 -1.93
H -1.33 0.45 -1.13
H -2.29 -2.02 0.59
H -1.73 -1.78 -1.07
H -0.34 -3.29 0.84

Product (Å), -1 kJ/mol from the start
C 0.79 2.11 1.32
C -0.37 1.92 0.40
Si 1.36 -0.82 -0.95
C -0.83 0.80 -0.16
C -0.30 -0.60 -0.05
Cl -0.03 -1.10 1.69
C -1.35 -1.57 -0.60
O -0.90 -2.90 -0.64
H 0.44 2.48 2.29
H 1.35 1.19 1.49
H 1.47 2.86 0.91
H -0.92 2.82 0.16
H 2.26 0.26 -0.53
H 1.08 -0.70 -2.40
H 1.97 -2.13 -0.65
H -1.70 0.88 -0.80
H -2.27 -1.47 -0.01
H -1.56 -1.29 -1.63
H -0.68 -3.17 0.26

Bond lengths, start to saddle to product (Å; atoms in order): C2–Si3 1.89, 2.37, 3.52; Si3–C5 3.53, 2.33, 1.90